Computed barriers for different R in [R]CC(=O)NO ([1,3] hydrogen shift) (gas phase, electronic energies; closed-shell steps only; lowest routes found; ±2 kJ/mol)

R = chloro: O=C(CCl)NO → ON/C(O)=C\Cl

| R | barrier relative to R = H (kJ/mol) | reaction energy (kJ/mol) |
|---|---|---|
| acetyl | -51 | +60 |
| methoxycarbonyl | -44 | +65 |
| cyano | -39 | +61 |
| methylsulfonyl | -36 | +71 |
| 4-pyridyl | -26 | +86 |
| ethynyl | -26 | +70 |
| chloromethyl | -23 | +102 |
| fluoromethyl | -21 | +98 |
| propynyl | -21 | +73 |
| mercapto | -20 | +81 |
| methylthio | -20 | +84 |
| cyanomethyl | -18 | +99 |
| difluoromethyl | -17 | +96 |
| isopropenyl | -17 | +90 |
| bromo | -16 | +93 |
| carboxymethyl | -16 | +105 |
| chloro | -12 | +101 |
| aminomethyl | -12 | +107 |
| methoxymethyl | -11 | +110 |
| 4-aminophenyl | -11 | +94 |
| hydroxymethyl | -10 | +106 |
| allyl | -8 | +105 |
| amino | 0 | +93 |
| H | 0 | +99 |
| hydroxy | +3 | +98 |
| fluoro | +9 | +114 |
| methoxy | +10 | +101 |
(R = H: 292 kJ/mol)